Loss of carbon dioxide, calculated (gas phase, electronic energies; products apart; closed-shell steps only)

barrier, reaction energy in kcal/mol
COC(=O)n1cccc1 → Cn1cccc1.O=C=O: 80.9 ± 0.6, -8.5 ± 0.6
CO[C@@]1(OC=O)C[C@@H]1C → CO[C@H]1C[C@@H]1C.O=C=O: 70.4 ± 0.4, -15.9 ± 0.4
O=C(O)n1cccc1 → C1=CN=CC1.O=C=O: 63.2 ± 0.6, +13.7 ± 0.6
O=C(O)CC(O)(O)COC(F)(F)F → CC(O)(O)COC(F)(F)F.O=C=O: 80.8 ± 0.9, -4.7 ± 0.9
O=C(O)CC(O)(O)CCO → CC(O)(O)CCO.O=C=O: 83.2 ± 0.4, -3.7 ± 0.4
O=C(O)n1cccc1 → O=C=O.c1cc[nH]c1: 54.3 ± 0.6, -2.9 ± 0.6
O=C(O)Cn1cccc1 → Cn1cccc1.O=C=O: 77.5 ± 0.6, -7.3 ± 0.6
CCC(O)(O)CCC(=O)O → CCC(O)(O)CC.O=C=O: 78.5 ± 0.4, -2.4 ± 0.4
CP(C)C(O)(O)CC(=O)O → CP(C)C(C)(O)O.O=C=O: 80.9 ± 0.7, -3.5 ± 0.7
C[C@@H]1CCO[C@@]1(C)C(=O)O → C[C@@H]1CCO[C@@H]1C.O=C=O: 78.7 ± 0.4, -4.4 ± 0.4
O=C(O)CCC(O)O → CCC(O)O.O=C=O: 77.9 ± 0.3, -2.5 ± 0.3
CC#CCC(O)(O)CC(=O)O → CC#CCC(C)(O)O.O=C=O: 79.2 ± 0.4, -5.9 ± 0.4